Calculated reactions (gas phase, electronic energies; ±0.7 kcal/mol)

Reactions of C/C=C(\C(=S)Br)C(C)CO
  C/C=C1/[C@@H](C)CO[C@]1(S)Br   barrier 32.9 kcal/mol
  C[C@@H]1CO[C@H](C)/C1=C(\S)Br   barrier 45.2 kcal/mol
  C/C=C(/CC)C(=S)Br.C=O   barrier 46.8 kcal/mol  (loss of formaldehyde)
  C/C=C(\CC)C(=S)Br.C=O   barrier 48.5 kcal/mol  (loss of formaldehyde)
  C/C=C1/[C@@H](C)COS[C@@H]1Br   barrier 72.0 kcal/mol
  CC[C@@]1(C(=S)Br)OC[C@@H]1C   barrier 73.7 kcal/mol
Reactions of C[C@@]1(F)CC[C@@](N)(O)C1
  CC1(F)CCC(=O)C1.N   barrier 41.8 kcal/mol  (loss of ammonia)
  CC1(F)CCC(=N)C1.O   barrier 52.6 kcal/mol  (loss of water)
  C=C1CCC(N)(O)C1.F   barrier 54.9 kcal/mol  (loss of hydrogen fluoride)
  CC1(F)CC=C(N)C1.O   barrier 57.2 kcal/mol  (loss of water)
  CC(C)(F)CCC(N)=O   barrier 71.0 kcal/mol
  CC(C)(F)CCC(=N)O   barrier 88.8 kcal/mol